[1,3] hydrogen shift: 25 computed examples (electronic energies, gas phase; closed-shell steps only; from a machine-learned potential)

(reaction energy; kcal/mol)
C=C(NC)[SiH](F)SC(C)=O>>C/N=C(/C)[SiH](F)SC(C)=O  0.6 ± 0.7
CC(C)(C)C(F)C=O>>CC(C)(C)/C(F)=C\O  11.4 ± 0.6
CCC(=C=N)C(=N)O>>CCC(=C=N)C(N)=O  -12.3 ± 0.6
C=C(C)C(S)C(=C)N>>C=C(C)C(S)C(C)=N  -4.5 ± 0.6
[BH3-]/[O+]=C(/C)OC(=O)CF>>[BH3-]/[O+]=C(/C)O/C(O)=C\F  17.6 ± 0.6
C/C(CO)=C1\NCC(C)(O)O1>>C[C@@H](CO)C1=NC[C@](C)(O)O1  -13.4 ± 0.8
FC1=C(Br)C1>>FC1C=C1Br  -12.7 ± 0.3
C/C(N)=C(/C)C#N>>CC(=N)C(C)C#N  4.7 ± 0.5
C=CN(N=C)C(=C)NC>>C=CN(N=C)/C(C)=N\C  -4.9 ± 0.6
CC(C)C(CN)CN>>CC(C)[C-](CN)C[NH3+]  60.9 ± 0.6
CC(O)(C#N)C(=N)O>>CC(O)(C#N)C(N)=O  -14.8 ± 0.6
O=CC(=S)CC(=O)CO>>O=C/C(S)=C/C(=O)CO  -3.3 ± 0.6
CC1(C(=O)S)CN1>>CC1(C(O)=S)CN1  2.9 ± 0.5
C=NC(N)=C=C=O>>C=[NH+]C(=N)C#C[O-]  25.3 ± 0.5
O=C1N=C(O)CN1>>O=C1CNC(=O)N1  -15.7 ± 0.5
C/C=C/OC(=N/C)/C(O)=C\O>>C/C=C/O/C(=N/C)C(=O)CO  -8.2 ± 0.8
C=C(C)COCNC(=C)C>>C=C(C)COC[NH2+]C(=C)[CH2-]  63.3 ± 0.7
C=C1C=C=C(S)NC1>>C=C1C=CC(=S)NC1  -58.8 ± 0.6
N=C1CC2=NCCCC12>>NC1=C2CCCN=C2C1  -2.3 ± 0.6
O=C1CC=C1Cl>>OC1=CC=C1Cl  48.8 ± 0.4
C/C(C=N)=C\NN>>CC(C=N)/C=N/N  -3.6 ± 0.5
C=CC(C)(CC(C)=O)NC>>C=[C-]C(C)(CC(C)=O)[NH2+]C  58.7 ± 0.7
C=CNNC=C>>C=CN/N=C/C  -9.8 ± 0.4
CC(C)=CC=O>>CC(C)=C=CO  24.7 ± 0.3
CCC(Cl)C(=O)CSC>>CC/C(Cl)=C(\O)CSC  6.0 ± 0.6